Computed reactant, transition state and product (electronic energies, gas phase; from a machine-learned potential, ±0.5 kcal/mol)

OC[OH+]CF → C=[OH+].OCF (dissociation)

Reactant (Å):
C 0.288 0.386 -1.348
O 0.775 -0.145 -0.077
F -0.452 -0.566 -1.927
H -0.314 1.250 -1.089
H 1.168 0.612 -1.939
H 1.355 -0.910 -0.230
C -0.382 -0.482 0.997
O -0.975 0.663 1.284
H -1.038 -1.145 0.447
H 0.214 -0.953 1.772
H -0.530 1.135 1.998

Transition state (Å), 8 kcal/mol above it:
C 0.533 0.118 -1.406
O 0.967 0.545 -0.154
F -0.142 -1.080 -1.229
H -0.182 0.836 -1.794
H 1.354 -0.060 -2.092
H 1.889 0.300 -0.034
C -0.922 -0.539 1.273
O -1.602 0.506 1.199
H -1.325 -1.402 0.759
H -0.014 -0.583 1.859
H -1.199 1.271 1.652

Product (Å), at -4 kcal/mol:
C 0.951 0.543 -1.155
O 0.508 1.167 0.033
F 0.852 -0.809 -0.969
H 0.279 0.832 -1.953
H 1.986 0.799 -1.357
H 1.249 1.378 0.609
C -1.468 -1.175 1.034
O -1.413 0.055 1.131
H -2.304 -1.673 1.514
H -0.706 -1.724 0.484
H -0.577 0.521 0.659

Bond lengths, start to saddle to product (Å; atoms in order): O2–C7 1.61, 2.60, 3.22